Calculated start, saddle point and product (electronic energies, gas phase; machine-learned potential, ±0.5 kcal/mol)

O=C1C[C@@](O)(CO)[C@H]1O → C=C=O.O/C=C(/O)CO (retro-[2+2] cycloaddition)

17
reactant, positions in Å
O 0.78 2.29 -1.35
C 0.91 1.24 -0.78
C 1.29 0.81 0.63
C 0.32 -0.38 0.43
O 0.83 -1.60 0.88
C -1.07 -0.12 0.96
O -1.92 -1.19 0.59
C 0.38 -0.14 -1.12
O -0.80 -0.22 -1.87
H 1.09 1.52 1.43
H 2.32 0.46 0.68
H 0.09 -2.22 0.87
H -1.04 -0.11 2.05
H -1.46 0.84 0.61
H -2.05 -1.12 -0.36
H 1.17 -0.78 -1.53
H -0.88 0.60 -2.37

17
transition state, 41 kcal/mol above the reactant
O 0.08 2.04 -0.94
C 0.83 1.21 -0.41
C 1.82 1.23 0.52
C -0.02 -0.78 0.27
O 0.75 -1.57 0.99
C -1.40 -0.40 0.71
O -2.32 -1.24 0.04
C 0.43 -0.37 -1.01
O -0.57 -0.14 -1.93
H 2.23 2.17 0.84
H 2.32 0.31 0.80
H 0.41 -1.63 1.89
H -1.52 -0.57 1.78
H -1.57 0.65 0.49
H -2.22 -1.04 -0.90
H 1.32 -0.85 -1.39
H -0.62 0.85 -1.97

17
product, 27 kcal/mol relative to the reactant
O 0.52 2.35 -1.29
C 1.16 2.07 -0.36
C 1.89 1.78 0.69
C -0.07 -0.98 0.17
O 0.93 -1.42 0.99
C -1.44 -0.74 0.75
O -2.47 -1.42 0.06
C 0.21 -0.72 -1.11
O -0.80 -0.24 -1.93
H 2.50 2.55 1.12
H 1.86 0.77 1.08
H 0.55 -1.96 1.68
H -1.46 -1.10 1.78
H -1.64 0.34 0.78
H -2.41 -1.13 -0.85
H 1.18 -0.91 -1.55
H -0.55 0.63 -2.24

Changing bonds at start, saddle and product (Å; atoms numbered as listed): C2–C8 1.52, 1.74, 3.04; C3–C4 1.55, 2.73, 3.42